Calculated reactions, lowest barriers found (electronic energies, gas phase; products apart; closed-shell steps only)

{"reactant": "C=C=C(N)/C(O)=C(\\C)SC", "reactions_kcal_mol": [{"product": "C=C/C(N)=C(/O)C(=C)SC", "reaction_energy": -14.8, "barrier": 27.6, "error": 0.7, "type": "[1,5] hydrogen shift"}, {"product": "C=CC(=[NH2+])/C([O-])=C(\\C)SC", "reaction_energy": -2.7, "barrier": 31.3, "error": 2.1, "type": "[1,4] hydrogen shift"}, {"product": "C=C1C(N)=C(O)C1(C)SC", "reaction_energy": -6.8, "barrier": 34.9, "error": 0.7, "type": "ring closure (ring of 4)"}, {"product": "C.C=C=C(N)C(=O)C(C)=S", "reaction_energy": 8.6, "barrier": 61.2, "error": 0.7, "type": "loss of methane"}]}

{"reactant": "CCC(C)(C)NNC", "reactions_kcal_mol": [{"product": "CC=C(C)C.CNN", "reaction_energy": 18.8, "barrier": 78.0, "error": 0.6}, {"product": "CC.CNN=C(C)C", "reaction_energy": 8.0, "barrier": 96.8, "error": 0.6, "type": "loss of ethane"}, {"product": "C.CC/C(C)=N\\NC", "reaction_energy": 6.7, "barrier": 99.8, "error": 0.6, "type": "loss of methane"}, {"product": "C=C(C)NNC.CC", "reaction_energy": 19.2, "barrier": 103.0, "error": 2.1, "type": "loss of ethane"}]}

{"reactant": "C#CS[C@@]1([C@@]2(C)CO2)CCN1", "reactions_kcal_mol": [{"product": "C=C=S.CC1(C2=NCC2)CO1", "reaction_energy": 4.7, "barrier": 24.5, "error": 0.8}, {"product": "C#CSCNC(=C)C1(C)CO1", "reaction_energy": -2.9, "barrier": 63.4, "error": 2.2}]}